Addition, calculated barrier and reaction energy (electronic energies, gas phase; relative to separate molecules; closed-shell steps only; ±0.7 kcal/mol)

barrier, reaction energy in kcal/mol
NC(=O)c1ccccn1.[SiH4]>>NC(=O)C1=CCC=CN1[SiH3]  53  -11
Br.Brc1ccccn1>>Br[C@@H]1C=C[C@@H](Br)N=C1  44  +14
CS.Clc1ccccn1>>CSC1C=NC(Cl)=CC1  62  +12
CBC.CCc1ccccn1>>CCC1=NC(B(C)C)C=CC1  39  -2
CS.ClCc1ccccn1>>SCC1C=CCN=C1CCl  67  +8
C=CC=C.Oc1ccccn1>>C=C=CCC1C=C(O)N=CC1  69  +26
NO.O=C(O)Cc1ccccn1>>O=C(O)C[C@@H]1N=CC=C[C@H]1NO  70  +11
C=CO.Clc1ccccn1>>O=CCC1(Cl)CC=CC=N1  44  -1
C=Cc1ccccn1.[SiH4]>>C=CC1=NC([SiH3])C=CC1  45  +2
CP1COC1.O=C(O)C#CO>>OC(O)=C=C(O)CP1COC1  58  -16